Lowest calculated barriers found (gas phase, electronic energies; reactants and products apart; closed-shell steps only; from a machine-learned potential)

COC(=O)/C=C/C1CC1.FB(F)F
- COC(=O)[C@@H](F)[C@H](B(F)F)C1CC1: Ea = 48.2 ± 0.9 kcal/mol   reaction energy 24.2 ± 0.9 kcal/mol

C=CC(=O)OC.Oc1ccccc1
- COC(=O)[C@@H]1C[C@H]2C=C[C@@H]1C=C2O: Ea = 29.1 ± 0.5 kcal/mol   reaction energy 1.3 ± 0.5 kcal/mol  ([4+2] cycloaddition)
- COC1=CC[C@@H]2C=CC=C[C@]2(O)O1: Ea = 42.2 ± 0.5 kcal/mol   reaction energy 21.2 ± 0.6 kcal/mol  ([4+2] cycloaddition)
- CO/C(O)=C/Cc1ccccc1O: Ea = 44.3 ± 0.6 kcal/mol   reaction energy -0.9 ± 0.5 kcal/mol  (addition)
- COC1=CC[C@@H]2C=CC=C(O)[C@@H]2O1: Ea = 47.0 ± 0.5 kcal/mol   reaction energy 22.7 ± 0.5 kcal/mol  ([4+2] cycloaddition)
- C=C(C(=O)OC)C1C=CCC(O)=C1: Ea = 67.7 ± 0.5 kcal/mol   reaction energy 9.5 ± 0.5 kcal/mol  (addition)

C=NC(C)=S.Cc1nc(F)no1
- CC1=NC2(F)CN=C(C)SN2O1: Ea = 32.4 ± 0.9 kcal/mol   reaction energy -13.3 ± 0.8 kcal/mol  ([4+2] cycloaddition)
- C/C(S)=N/CCc1nc(F)no1: Ea = 36.6 ± 0.9 kcal/mol   reaction energy -21.8 ± 0.8 kcal/mol  (addition)
- C=N\C(C)=[S+]/N=C(F)/N=C(/C)[O-]: Ea = 58.9 ± 2.2 kcal/mol   reaction energy -6.7 ± 0.8 kcal/mol

C#CC/C=C\C(=O)OC.Cl
- C#CCC(Cl)/C=C(\O)OC: Ea = 18.2 ± 0.7 kcal/mol   reaction energy 7.0 ± 0.7 kcal/mol  (addition)
- C=C(Cl)C/C=C\C(=O)OC: Ea = 38.7 ± 0.7 kcal/mol   reaction energy -31.4 ± 0.7 kcal/mol  (addition)
- C#CCC(Cl)CC(=O)OC: Ea = 40.8 ± 0.7 kcal/mol   reaction energy -19.9 ± 0.7 kcal/mol  (addition)

CO[C@@](C)(F)O[C@@H](C)CO
- C=C(OC)OC(C)CO.F: Ea = 42.5 ± 0.7 kcal/mol   reaction energy 23.8 ± 0.7 kcal/mol  (loss of hydrogen fluoride)
- C=CCO.COC(C)(O)F: Ea = 63.2 ± 0.7 kcal/mol   reaction energy 17.6 ± 0.7 kcal/mol
- CC(F)CO.COC(C)=O: Ea = 67.4 ± 0.7 kcal/mol   reaction energy -2.6 ± 0.7 kcal/mol
- C=C(F)OC(C)CO.CO: Ea = 72.6 ± 0.7 kcal/mol   reaction energy 33.3 ± 0.7 kcal/mol  (loss of methanol)
- CC(=O)OC(C)CO.CF: Ea = 76.8 ± 0.7 kcal/mol   reaction energy -0.8 ± 0.7 kcal/mol  (loss of fluoromethane)
- C=C(F)OC.CC(O)CO: Ea = 80.0 ± 0.7 kcal/mol   reaction energy 28.3 ± 0.7 kcal/mol

CO.COC(=O)/C=C/C(C)C
- COC(=O)[C@@H](O)[C@H](C)C(C)C: Ea = 87.2 ± 0.4 kcal/mol   reaction energy -26.2 ± 0.4 kcal/mol

COC(=O)/C=C/SC.OO
- COC(O)(/C=C/SC)OO: Ea = 38.6 ± 0.7 kcal/mol   reaction energy 4.5 ± 0.7 kcal/mol  (addition)
- COC(=O)CC(OO)SC: Ea = 41.5 ± 0.7 kcal/mol   reaction energy -17.3 ± 0.7 kcal/mol  (addition)

C=C(CO)N=O
- OCC1=NOC1: Ea = 36.9 ± 2.0 kcal/mol   reaction energy -0.1 ± 2.0 kcal/mol  (ring closure (ring of 4))
- C=C=NO.C=O: Ea = 48.0 ± 2.0 kcal/mol   reaction energy 22.6 ± 2.0 kcal/mol  (loss of formaldehyde)
- OCC12CN1O2: Ea = 64.1 ± 2.1 kcal/mol   reaction energy 23.2 ± 2.0 kcal/mol
- ON=C1COC1: Ea = 84.3 ± 2.0 kcal/mol   reaction energy 0.5 ± 2.0 kcal/mol